Computed reactant, transition state and product (gas phase, electronic energies; ±2 kJ/mol)

FC(F)N1CO1 → O=CNC(F)F

Reactant (Å):
F -1.6 -0.0 -0.6
C -0.6 0.9 -0.5
F -0.2 1.2 -1.7
N 0.6 0.4 0.2
C 0.6 -1.0 0.5
O 0.1 -0.2 1.5
H -1.0 1.8 0.0
H 1.6 -1.4 0.6
H -0.1 -1.6 -0.0

Transition state (Å), 167 kJ/mol above it:
F -1.5 0.0 -0.7
C -0.5 0.9 -0.6
F -0.3 1.4 -1.8
N 0.7 0.3 -0.2
C 0.5 -0.9 0.6
O -0.2 -0.4 1.7
H -0.8 1.7 0.1
H 1.5 -1.3 1.0
H 0.0 -1.7 0.0

Product (Å), at -291 kJ/mol:
F -1.8 -0.3 -1.0
C -0.8 0.5 -0.6
F -0.5 1.3 -1.6
N 0.3 -0.3 -0.3
C 0.8 -0.4 1.0
O 0.3 0.1 2.0
H -1.1 1.1 0.3
H 1.6 -1.1 1.1
H 0.7 -0.8 -1.0

Bond lengths, start to saddle to product (Å; atoms in order): N4-O6 1.48, 2.21, 2.28; C5-H9 1.08, 1.10, 2.06; N4-H9 2.17, 2.10, 1.01


C=C=C(C=O)N(C)C → C=C1OC=C1N(C)C (ring closure (ring of 4))

Reactant (Å):
C -1.5 1.3 -2.0
C -0.6 0.7 -1.3
C 0.4 0.1 -0.6
C 1.7 -0.2 -1.3
O 1.8 -0.3 -2.5
N 0.4 -0.1 0.8
C 0.6 -1.5 1.2
C -0.7 0.5 1.5
H -2.2 0.8 -2.5
H -1.4 2.4 -2.0
H 2.6 -0.3 -0.6
H 1.5 -1.9 0.7
H 0.8 -1.6 2.2
H -0.3 -2.1 0.9
H -0.8 1.6 1.3
H -0.6 0.4 2.6
H -1.7 0.0 1.2

Transition state (Å), 176 kJ/mol above it:
C -1.2 1.2 -2.0
C -0.3 0.4 -1.5
C 0.6 0.0 -0.5
C 1.6 -0.3 -1.3
O 1.2 -0.2 -2.5
N 0.4 -0.1 0.9
C 0.5 -1.4 1.4
C -0.8 0.6 1.4
H -1.5 1.0 -3.0
H -1.7 2.0 -1.5
H 2.7 -0.4 -1.1
H 1.4 -1.9 1.1
H 0.6 -1.4 2.5
H -0.3 -2.1 1.1
H -0.8 1.6 1.0
H -0.7 0.6 2.5
H -1.7 0.1 1.1

Product (Å), at 50 kJ/mol:
C -0.8 1.7 -2.0
C -0.0 0.7 -1.7
C 0.4 -0.1 -0.5
C 1.1 -0.9 -1.3
O 0.7 -0.2 -2.5
N 0.3 0.0 0.9
C 0.9 -1.0 1.6
C -1.1 0.2 1.3
H -0.8 2.0 -3.1
H -1.3 2.3 -1.3
H 1.8 -1.7 -1.4
H 2.0 -1.1 1.3
H 0.8 -0.9 2.7
H 0.5 -2.0 1.4
H -1.6 1.1 0.8
H -1.1 0.4 2.4
H -1.7 -0.7 1.1

Bond lengths, start to saddle to product (Å; atoms in order): C2-O5 2.85, 1.91, 1.41


C#CSCN=C=NC → C=N/C(C=C=S)=N/C ([3,3] sigmatropic shift)

Reactant (Å):
C -0.0 -1.4 -1.7
C 1.0 -0.8 -1.5
S 2.4 0.0 -1.2
C 2.3 0.3 0.6
N 1.2 1.2 0.9
C 0.0 0.8 1.0
N -1.1 0.5 1.3
C -2.2 0.4 0.4
H -0.9 -2.0 -1.9
H 3.2 0.8 0.8
H 2.2 -0.7 1.0
H -2.0 0.8 -0.6
H -3.1 0.9 0.8
H -2.5 -0.7 0.3

Transition state (Å), 105 kJ/mol above it:
C 0.1 -0.5 -1.3
C 1.3 -0.6 -1.5
S 2.9 -0.3 -1.2
C 2.2 0.5 0.8
N 1.1 1.1 0.6
C -0.1 0.5 0.4
N -1.2 0.4 0.9
C -2.4 -0.2 0.3
H -0.9 -0.7 -1.6
H 3.1 1.1 0.9
H 2.2 -0.5 1.2
H -2.6 0.3 -0.7
H -3.2 0.1 1.0
H -2.3 -1.2 0.3

Product (Å), at -66 kJ/mol:
C 0.3 -0.4 -1.3
C 1.5 -0.3 -1.9
S 2.8 -0.2 -2.7
C 1.6 0.8 1.7
N 1.3 0.9 0.5
C 0.2 0.2 0.0
N -0.9 0.3 0.7
C -2.1 -0.4 0.2
H -0.5 -1.0 -1.7
H 2.4 1.3 2.1
H 0.9 0.2 2.4
H -2.4 0.1 -0.8
H -2.9 -0.2 0.8
H -2.0 -1.4 0.0

Changing bonds at start, saddle and product (Å; atoms numbered as listed): S3-C4 1.83, 2.25, 4.76; C1-C6 3.51, 2.04, 1.46